Computed activation energies (electronic energies, gas phase; relative to the pair in contact; closed-shell steps only; machine-learned potential)

# CC=[N+](C)C.NCBr

| product | barrier (kcal/mol) | kind |
|---|---|---|
| C=[NH2+].CN(C)CCBr | 68.3 ± 0.6 |  |
| CN(C)C(C)(Br)C[NH3+] | 93.8 ± 0.7 |  |

---

# C=[N+]([O-])[O-].O=C(Cl)CCl

| product | barrier (kcal/mol) | kind |
|---|---|---|
| C=[N+]([O-])OC(=O)CCl.[Cl-] | 3.8 ± 0.6 | substitution at carbon |
| C=[N+]([O-])O.[O-]/C(Cl)=C\Cl | 6.3 ± 0.6 | hydrogen transfer between molecules |
| C[N+](=O)[O-].[O-]/C(Cl)=C\Cl | 9.9 ± 0.6 | hydrogen transfer between molecules |
| C=C=O.O=[N+]([O-])CCl.[Cl-] | 14.5 ± 0.6 | loss of chloride |

---

# C=[N+]([O-])[O-].CN(C)/C=C/C(F)F

| product | barrier (kcal/mol) | kind |
|---|---|---|
| CN(C)[C@H]([O-])[C@@H](CN=O)C(F)F | 29.5 ± 1.0 |  |
| CN(C)/C=[C-]/C(F)F.C[N+](=O)[O-] | 30.2 ± 0.8 | hydrogen transfer between molecules |
| C=NC(C)[CH-]C(F)F.C[N+](=O)[O-] | 68.1 ± 0.8 |  |
| CN(C)C[N+](=O)[O-].[CH-]=CC(F)F | 72.0 ± 2.2 | substitution at nitrogen |
| CC[N+](=O)[O-].C[N-]/C=C/C(F)F | 74.4 ± 0.9 | substitution at carbon |

---

# C=[N+]([O-])[O-].COc1ccc(CBr)cc1

| product | barrier (kcal/mol) | kind |
|---|---|---|
| C=[N+]([O-])OCc1ccc(OC)cc1.[Br-] | 10.6 ± 1.1 | substitution at carbon |
| C=C1C=CC(C[N+](=O)[O-])(OC)C=C1.[Br-] | 24.9 ± 1.0 |  |

---

# C=[N+]([O-])[O-].CN=[N+]=[N-]

| product | barrier (kcal/mol) | kind |
|---|---|---|
| CC[N+](=O)[O-].[N-]=[N+]=[N-] | 23.2 ± 0.6 | substitution at carbon |
| C=[N+]([O-])OC.[N-]=[N+]=[N-] | 24.5 ± 0.6 | substitution at carbon |